C=C/C=C/N(C)C with 8 partners: lowest calculated barriers found (gas phase, no zero-point energy; relative to separate molecules; closed-shell steps only; from a machine-learned potential)

| partner | products | barrier (eV) | reaction energy (eV) |
|---|---|---|---|
| cyclopentadiene | CN(C)/C=C/[C@H]1C[C@H]2C=C[C@@H]1C2 | 0.80 ± 0.04 | -0.99 ± 0.04 |
| phosphine | C/C=C/C(P)N(C)C | 1.68 ± 0.09 | -0.61 ± 0.02 |
| dimethylamine | C/C=C\C(CNC)N(C)C | 2.44 ± 0.03 | -0.67 ± 0.03 |
| methyl azide | C=C[C@H]1N=NN(C)[C@@H]1N(C)C | 0.92 ± 0.03 | -0.91 ± 0.03 |
| methylborane | CBCC/C=C/N(C)C | -0.20 ± 0.03 | -1.22 ± 0.03 |
| phosphaethene | CN(C)C1C=CCCP1 | 0.48 ± 0.03 | -1.66 ± 0.03 |
| hydrogen cyanide | CN(C)C1C=CCC=N1 | 0.94 ± 0.03 | -0.88 ± 0.03 |
| hydrogen fluoride | C/C=C\C(F)N(C)C | 1.12 ± 0.03 | -0.45 ± 0.02 |